Isomers, calculated energies in kcal/mol (electronic energies, gas phase; best shapes found; from a machine-learned potential, ±0.6 kcal/mol)

| isomer | energy |
|---|---|
| C/C(N)=C(/C)C=S | 0.0 |
| C=C(N)/C(C)=C/S | 9.7 |
| CC1=C(N)CC1S | 15.0 |
| CC(=C=N)C(C)S | 18.2 |
| C[C@@]12S[C@@H]1C[C@H]2N | 18.7 |
| C[C@@H]1C(=[NH2+])C[C@H]1[S-] | 48.8 |

| isomer | energy |
|---|---|
| Cc1ccc(CSSCC#N)cc1 | 0.0 |
| Cc1ccc(CSSC=C=N)cc1 | 24.1 |
| CC1=CCC2(C=C1)CSSC=C=N2 | 52.7 |

| isomer | energy |
|---|---|
| CSSCc1ccccc1 | 0.0 |
| C1=CCC2(C=C1)CSSC2 | 21.3 |
| C1=CC2C=C(C1)CSSC2 | 36.1 |
| CSSCC1=C[C@@H]2[C@@H]3[C@H]1[C@H]23 | 74.8 |
| CSSCC1=C=CC=CC1 | 76.6 |

| isomer | energy |
|---|---|
| C[C@]12CSS[C@H]1[C@H]2F | 0.0 |
| CC(=C=S)C(F)CS | 7.5 |
| C/C(=C\S)C(F)C=S | 8.6 |
| C[C@@H](C=S)[C@H](F)C=S | 9.9 |
| C[C@@]1(C=S)[C@H](F)[C@@H]1S | 17.5 |